[1,3] hydrogen shift: 6 computed examples (electronic energies, gas phase; closed-shell steps only; ±0.6 kcal/mol)

(barrier, reaction energy; kcal/mol)
CC(=O)OC(=O)C=C1CC1 | C=C(O)OC(=O)C=C1CC1 | 75.3 | 18.5
CCC(CC)(/N=C/O)C(C)P | CCC(CC)(NC=O)C(C)P | 34.6 | -10.0
C/[O+]=C/OCBr | COC/[O+]=C/Br | 60.7 | 15.4
CCC(=S)CNC#CS | C/C=C(\S)CNC#CS | 64.4 | 1.6
COC(F)(SC)C(=O)CS | COC(F)(SC)/C(O)=C/S | 74.2 | 6.3
CC1=NC(C(=O)S)CC1 | C=C1CCC(C(=O)S)N1 | 74.6 | 8.6